Calculated barriers (gas phase, electronic energies; relative to separate molecules; closed-shell steps only)

**Nc1ncn(O)n1.O=CC1CCO1**
- O[C@H](Nc1ncn(O)n1)[C@@H]1CCO1: barrier 134 ± 4 kJ/mol  (addition)

---

**COC1(C)CN(S)CCN1**
- C=C1CN(S)CCN1.CO: barrier 229 ± 3 kJ/mol  (loss of methanol)
- C.COC1=NCCN(S)C1: barrier 415 ± 3 kJ/mol  (loss of methane)
- CCC1(OC)NCCN1S: barrier 421 ± 3 kJ/mol
- C=NC(C)(CN(C)S)OC: barrier 492 ± 3 kJ/mol

---

**ON[C@H]1N=C(OF)[C@H]1O**
- O=C=NC(C=[OH+])NO.[F-]: barrier 47 ± 9 kJ/mol  (loss of fluoride)
- F.O=CC(=O)/N=C\NO: barrier 143 ± 3 kJ/mol  (loss of hydrogen fluoride)

---

**C/C=C1\N=CCC1F**
- C=CC1=CCC=N1.F: barrier 295 ± 2 kJ/mol  (loss of hydrogen fluoride)
- CCC1=NC=CC1F: barrier 309 ± 2 kJ/mol  ([1,5] hydrogen shift)
- C=C/N=C1/[C@H](C)[C@H]1F: barrier 318 ± 2 kJ/mol  ([1,5] shift of a group)
- C=CC1=NCCC1F: barrier 334 ± 2 kJ/mol  ([1,5] hydrogen shift)

---

**NO[C@H]1O[C@H]1S.O=NNCCO**
- NCCO.NO[C@H]1O[C@H]1SN=O: barrier 122 ± 4 kJ/mol

---

**CC1=C(F)C(Cl)NC1**
- CC1=C(F)C=NC1.Cl: barrier 76 ± 2 kJ/mol  (loss of hydrogen chloride)
- Cc1c[nH]cc1F.Cl: barrier 81 ± 3 kJ/mol  (loss of hydrogen chloride)
- CC1=C(Cl)C(F)NC1: barrier 200 ± 3 kJ/mol
- C/C(=C\F)C/N=C\Cl: barrier 396 ± 2 kJ/mol